Hydrogen shift, calculated barrier and reaction energy (electronic energies, gas phase; closed-shell steps only; from a machine-learned potential, ±0.5 kcal/mol)

barrier, reaction energy in kcal/mol
C/[O+]=C(\O)Cc1ccco1 → COC(=O)CC1=[O+]CC=C1: 34.5, 0.2
C#CC(=C)/C=C/Cc1ccccc1 → C#CC(=C)/C=C/C=C1/C=CC=CC1: 98.0, 23.9
CC1=NSC(Br)O1 → CC1N=[S+][C-](Br)O1: 74.7, 41.7
CCC1NNC(C)=C1C → CC[C@H]1N=[NH+][C-](C)[C@H]1C: 54.2, 15.3
COC1CCNC1 → COC1[CH-]C[NH2+]C1: 72.7, 66.0
CS[C@H]1S[C@@H](F)[C@H]1C(N)=O → CSC1[SH+]C(F)/C1=C(/N)[O-]: 72.0, 58.6